Computed reactions, easiest found (gas phase, electronic energies; reactants and products apart; closed-shell steps only; machine-learned potential)

**O=N[C@]1(Br)O[C@@H]1O**

| product | barrier (eV) | reaction energy (eV) |
|---|---|---|
| O=CO/C(Br)=N\O | 0.56 ± 0.02 | -1.57 ± 0.02 |
| O=NC(=O)C(O)Br | 0.75 ± 0.02 | -0.77 ± 0.09 |
| O=CO.[O-][N+]#CBr | 1.18 ± 0.02 | -0.39 ± 0.02 |
| O=NC(O)C(=O)Br | 1.31 ± 0.02 | -1.08 ± 0.02 |
| O=CN(O)C(=O)Br | 1.59 ± 0.02 | -2.25 ± 0.02 |

**CCC(N)(O)CN=O**

| product | barrier (eV) | reaction energy (eV) |
|---|---|---|
| C=NO.CCC(=N)O | 1.33 ± 0.02 | -0.14 ± 0.02 |
| CCC(=O)CN=O.N | 1.78 ± 0.02 | +0.46 ± 0.02 |
| CCC(=N)CN=O.O | 2.40 ± 0.02 | +0.65 ± 0.02 |
| CCC(N)(O)/C=N/O | 2.71 ± 0.02 | -0.65 ± 0.02 |

**C[C@H]1[C@@H](C)[C@]1(N)CF**

| product | barrier (eV) | reaction energy (eV) |
|---|---|---|
| CCC(C)/C(N)=C/F | 2.88 ± 0.03 | -0.39 ± 0.02 |
| CCC(C)/C(N)=C\F | 3.17 ± 0.09 | -0.24 ± 0.02 |
| CF.C[C@H]1C(=N)[C@H]1C | 5.01 ± 0.03 | +1.52 ± 0.02 |

**[BH3-]N(C#[S+])Cc1ccc(C#N)cc1**

| product | barrier (eV) | reaction energy (eV) |
|---|---|---|
| [BH3-][N+]1=C2S[C@H]3C=C(C1)[C@@H]2C=C3C#N | 2.79 ± 0.04 | +2.71 ± 0.04 |
| [BH3-]N(C#[S+])/C=C1\C=CC(C#N)=CC1 | 3.95 ± 0.04 | +1.34 ± 0.04 |
| [BH3-][N+]1=CC2=CC=C(C#N)C(C2)C1=S | 5.07 ± 0.04 | +2.06 ± 0.04 |

**CC[C@H]1C[C@@H]1N(S)C=S**

| product | barrier (eV) | reaction energy (eV) |
|---|---|---|
| CC[C@H]1C[C@@H]1[N+](=S)C[S-] | 2.91 ± 0.09 | +1.66 ± 0.09 |
| CC/C=C/CN(S)C=S | 3.07 ± 0.09 | -0.28 ± 0.03 |
| CC/C(C)=C\N(S)C=S | 3.18 ± 0.09 | -0.37 ± 0.03 |
| CCC1C=C1.S=CNS | 4.46 ± 0.03 | +2.11 ± 0.03 |

**CC/C(Cl)=C/F.FC1N=CCO1**

| product | barrier (eV) | reaction energy (eV) |
|---|---|---|
| C/C=C(\Cl)[C@H](F)[C@H]1CO[C@@H](F)N1 | 1.31 ± 0.04 | -1.08 ± 0.04 |
| C/C=C(/Cl)[C@H](F)[C@H]1CO[C@H](F)N1 | 1.31 ± 0.04 | -0.91 ± 0.04 |
| C/C=C(\Cl)[C@H](F)N1CCO[C@@H]1F | 1.49 ± 0.04 | -0.93 ± 0.04 |
| CC[C@H](Cl)[C@@H](F)N1C=CO[C@H]1F | 1.97 ± 0.04 | -0.85 ± 0.04 |
| CC[C@](Cl)(CF)N1C=CO[C@H]1F | 1.98 ± 0.04 | -0.80 ± 0.04 |
| CC[C@H](Cl)[C@@H](F)[C@H]1COC(F)=N1 | 1.98 ± 0.04 | -1.32 ± 0.04 |
| CC[C@](Cl)(CF)[C@@H]1COC(F)=N1 | 2.03 ± 0.04 | -1.33 ± 0.04 |
| CC[C@](Cl)(CF)[C@H]1COC(F)=N1 | 2.18 ± 0.04 | -1.33 ± 0.04 |